Substituent effects on [R]CC(=O)C(=O)O ([1,3] hydrogen shift), calculated (gas phase, electronic energies; closed-shell steps only; lowest routes found; ±0.5 kcal/mol)

R = 2-oxopropyl: CC(=O)CCC(=O)C(=O)O → CC(=O)C/C=C(\O)C(=O)O

| R | barrier (kcal/mol) | reaction energy (kcal/mol) |
|---|---|---|
| methylsulfonyl | 55 | 2 |
| silyl | 67 | 4 |
| dimethylphosphino | 68 | 3 |
| 4-pyridyl | 71 | -3 |
| oxiranyl | 73 | -1 |
| trifluoromethyl | 73 | 4 |
| mercapto | 73 | -2 |
| H | 74 | 6 |
| difluoromethyl | 75 | 4 |
| 4-(trifluoromethyl)phenyl | 76 | -4 |
| cyanomethyl | 76 | 1 |
| hydroxymethyl | 76 | 5 |
| tert-butyl | 77 | 4 |
| allyl | 78 | 3 |
| cyclopropyl | 78 | 1 |
| phenyl | 78 | -1 |
| 2-hydroxyethyl | 78 | 3 |
| ethyl | 78 | 3 |
| methyl | 78 | 3 |
| 2-oxopropyl | 79 | 6 |
| trifluoromethoxy | 79 | 1 |